Calculated reactions, lowest barriers found (gas phase, electronic energies; products apart; ±0.5 kcal/mol)

{
  "reactant": "C1=C[C@@H]2N[C@H]1CO2",
  "reactions_kcal_mol": [
    {
      "product": "C=O.c1cc[nH]c1",
      "reaction_energy": -7.9,
      "barrier": 16.4,
      "type": "retro-[4+2] cycloaddition"
    },
    {
      "product": "C=CC1COC=N1",
      "reaction_energy": -9.5,
      "barrier": 66.5
    }
  ]
}